Calculated relative energies of isomers, kJ/mol (gas phase, no zero-point energy; best shapes found)

| isomer | energy |
|---|---|
| C/C(S)=C/C(F)=S | 0 |
| C[C@H]1S[C@@H]1C(F)=S | 19 ± 2 |
| CC(=S)/C=C(\F)S | 45 ± 2 |
| C=C(S)/C=C(/F)S | 72 ± 2 |
| CC(S)=C=C(F)S | 131 ± 2 |

| isomer | energy |
|---|---|
| C/C(=C(/P)S)C(C)(C)C=O | 0 |
| CC1(C)[C@H](O)[C@]1(C)C(P)=S | 43 ± 3 |
| CC1(C)[C@H](O)[C@]1(C)C(=P)S | 46 ± 3 |

| isomer | energy |
|---|---|
| N=C[Si]1(N)C(=O)NCC=C1O | 0 |
| N[C@H]1OC2=CCNC(=O)[Si@@]21N | 88 ± 3 |
| N=[Si]1C(=O)NC/C=C/OC1N | 202 ± 3 |

| isomer | energy |
|---|---|
| O=CC(CS)C(=O)O | 0 |
| O=C(O)/C(=C/S)CO | 16 ± 2 |
| COC1(C(=O)O)CS1 | 67 ± 2 |
| O=C(O)C1(CS)CO1 | 80 ± 2 |
| O=C(O)C1(S)COC1 | 92 ± 2 |
| O=C1OC1(CO)CS | 142 ± 2 |
| OC1(O)SCC12CO2 | 168 ± 2 |

| isomer | energy |
|---|---|
| N=C1C=C2SC=CC2CC1 | 0 |
| C=CC(=N)Cc1cccs1 | 27 ± 3 |
| CC1N=C1Cc1cccs1 | 116 ± 3 |
| C=C1SC=CC1CC=C=N | 146 ± 3 |
| N=C1C[C@]23C=C[C@H](C[C@H]12)S3 | 191 ± 3 |
| C=C/C([NH-])=C/C1C=CC=[S+]1 | 274 ± 9 |

| isomer | energy |
|---|---|
| CNC(C)=S=O | 0 |
| CC(=N)S(C)=O | 33 ± 2 |
| CC1(N)CS1=O | 53 ± 2 |
| [CH2-][S+](O)C(C)=N | 157 ± 2 |